Addition, calculated barrier (electronic energies, gas phase; relative to separate molecules; closed-shell steps only)

(barrier; kJ/mol)
C/N=C/C1CCC1.O=CO>>CNC(OC=O)C1CCC1  91 ± 3
C=CC=C.C=NCc1ccco1>>C=CCCC/N=C/c1ccco1  128 ± 4
C=NCC=O.CCO>>C=NCC(O)OCC  133 ± 2
C/N=C/CO.C=CN(C)C>>C/N=C/COC(C)N(C)C  136 ± 3
C=NCc1cccs1.c1ccoc1>>C1=COC(C/N=C/c2cccs2)C1  138 ± 4
C/N=C\NC(C)=O.C=CO>>C=N[C@@H](NC(C)=O)[C@H](C)O  153 ± 3
C/N=C/C1CO1.C=CO>>C=N[C@@H]([C@H](C)O)[C@@H]1CO1  157 ± 3
CC/C=N/C.c1ccoc1>>C=N[C@@H](CC)[C@H]1CC=CO1  166 ± 3
C/N=C\C(=O)O.CN=[N+]=[N-]>>C=NC(C(=O)O)/[N+]([NH-])=N/C  197 ± 3
C=NCc1ccncc1.NN>>C=NCC1=CC=NC(NN)C1  241 ± 3
C=C/C(C)=C\Cl.CCSSC>>CSSCCC(C)/C(C)=C\Cl  241 ± 9
C=NCc1ccc(C#N)cc1.O>>C=NCC1(O)C=CC(C#N)=CC1  283 ± 4
C/N=C/c1ccc(C#N)cc1.O>>C/N=C/C1=CCC(O)(C#N)C=C1  324 ± 4
C=NCCOC.c1cc[nH]c1>>COCCNCc1cc[nH]c1  348 ± 3
BrC1=NNCC1.CC(S)CS>>C[C@@H](CS)SN1NCC[C@@H]1Br  349 ± 3